Calculated reactions (gas phase, no zero-point energy; relative to separate molecules; closed-shell steps only; machine-learned potential)

{
 "reactant": "CC(=O)/N=C/S.O=C=CCCF",
 "reactions_kcal_mol": [
  {
   "product": "CC1=N[C@@H](S)[C@H](CCF)C(=O)O1",
   "barrier": 17.4,
   "error": 0.8,
   "type": "[4+2] cycloaddition"
  }
 ]
}


{
 "reactant": "C/C=C(C)/C(=C\\C)SC",
 "reactions_kcal_mol": [
  {
   "product": "C=C/C(SC)=C(/C)CC",
   "barrier": 41.4,
   "error": 0.7,
   "type": "[1,5] hydrogen shift"
  },
  {
   "product": "C=S.CC=C=C(C)CC",
   "barrier": 52.6,
   "error": 0.6
  },
  {
   "product": "C=[S+][C-](CC)/C(C)=C/C",
   "barrier": 81.6,
   "error": 2.1,
   "type": "[1,4] hydrogen shift"
  },
  {
   "product": "C.C=CC(=C=CC)SC",
   "barrier": 95.1,
   "error": 0.7,
   "type": "loss of methane"
  }
 ]
}


{
 "reactant": "C=C/C(O)=C(/C)Cl",
 "reactions_kcal_mol": [
  {
   "product": "CC1(Cl)CC=C1O",
   "barrier": 49.3,
   "error": 0.5,
   "type": "ring closure (ring of 4)"
  },
  {
   "product": "C=C(Cl)/C(O)=C\\C",
   "barrier": 70.8,
   "error": 0.5,
   "type": "[1,5] hydrogen shift"
  },
  {
   "product": "C=C/C(Cl)=C(/C)O",
   "barrier": 89.6,
   "error": 0.5
  }
 ]
}


{
 "reactant": "C=C(S)NN.C=C=NCCC",
 "reactions_kcal_mol": [
  {
   "product": "CCC/N=C(/C)CC(=S)NN",
   "barrier": 17.1,
   "error": 0.8,
   "type": "addition"
  },
  {
   "product": "C=C=NCCC.CC(=S)NN",
   "barrier": 23.2,
   "error": 0.8,
   "type": "hydrogen shift, carried by another molecule"
  },
  {
   "product": "CCC/N=C\\CCC(=S)NN",
   "barrier": 31.5,
   "error": 0.8,
   "type": "addition"
  }
 ]
}


{
 "reactant": "C#CC(C=C)/C(C)=N/O",
 "reactions_kcal_mol": [
  {
   "product": "C=C[C@@H]1C(=C)[C@]1(C)N=O",
   "barrier": 64.8,
   "error": 0.7
  },
  {
   "product": "C/C(=N\\O)C1=CCC=C1",
   "barrier": 67.0,
   "error": 0.6
  },
  {
   "product": "C#C[C@@H]1[C@@H](C)[C@@]1(C)N=O",
   "barrier": 67.2,
   "error": 0.6
  }
 ]
}


{
 "reactant": "CC1=NC(=O)CCC1",
 "reactions_kcal_mol": [
  {
   "product": "C=C1CCCC(=O)N1",
   "barrier": 64.1,
   "error": 0.6,
   "type": "[1,3] hydrogen shift"
  },
  {
   "product": "CC1=CCCC(=O)N1",
   "barrier": 74.1,
   "error": 0.6
  },
  {
   "product": "CC1=CCCC(O)=N1",
   "barrier": 75.5,
   "error": 0.6,
   "type": "[1,5] hydrogen shift"
  },
  {
   "product": "C[C@@H]1[C@H]2CCC(=O)N12",
   "barrier": 76.8,
   "error": 2.1
  }
 ]
}